[1,4] shift of a group, calculated barrier and reaction energy (gas phase, electronic energies; closed-shell steps only; from a machine-learned potential, ±0.6 kcal/mol)

(barrier, reaction energy; kcal/mol)
NOC1COC=NS1 | NOC1C[S+]1/N=C\[O-] | 54.9 | 25.3
C=C(C/N=C\C)OC | C=C([O-])C/[N+](C)=C\C | 69.5 | 21.3
O=C(O)/N=C\C#CF | O=C=N/C=C(\O)[C]F | 41.9 | 13.4
C#CCOC([O-])(O)OC | [CH-]=C(O)COC(=O)OC | 28.3 | 6.0